Isomers by computed energy, kJ/mol (electronic energies, gas phase; best shapes found; from a machine-learned potential)

CN[C@@H](N)[C@](O)(F)[C@H]1CP1  0
CN[C@@H](N)[C@](O)(F)/C=C/P  26 ± 3
CN[C@H]1N[C@H](CP)[C@@]1(O)F  73 ± 3

---

CC1=CSSN=C1C  0
C=C1NSSC=C1C  25 ± 2
C=C(C)C(=C)N=S=S  99 ± 2
CC=C=C(C)N=S=S  136 ± 2
C=C(N=S)/C(C)=C\S  177 ± 9

---

N=C([C@@H](N)F)[C@@H](P)Cl  0
N[C@@H](F)[C@@H](N)C(=P)Cl  9 ± 2
N[C@@H](F)[C@H]1N[C@@]1(P)Cl  74 ± 2
[NH3+][C@@H](F)[C-]1N[C@@]1(P)Cl  311 ± 2

---

C[C@@H](C[C@@H]1PS1)SN  0
CC(CC(P)=S)SN  64 ± 2
CC(CC(=P)S)SN  66 ± 2
CC(/C=C(\P)S)SN  79 ± 2